Calculated relative energies of isomers, kJ/mol (gas phase, electronic energies; best shapes found)

| isomer | energy |
|---|---|
| C=C1C(=O)CC2(C)C(N)=C12 | 0 |
| CC1=C2C(=N)C2(C)CC1=O | 15 ± 3 |
| CC1=C(C#[NH+])C(C)=C([O-])C1 | 21 ± 9 |

| isomer | energy |
|---|---|
| CCC1=C[Si](C)(F)NCO1 | 0 |
| CC/C=C/[SiH](CF)NC=O | 245 ± 3 |
| CCC1=C[SiH](CF)NCO1 | 284 ± 3 |
| C=N[SiH](CF)CC(=O)CC | 307 ± 3 |
| CC=C=C[SiH](CF)NCO | 389 ± 3 |